Computed reactions, easiest found (gas phase, no zero-point energy; machine-learned potential, ±0.03 eV)

Start: S=C(Br)C(=S)/N=C1\O[C@@H]2C[C@H]12
- O=CCC=C=NC(=S)C(=S)Br: energy change -0.46 eV   barrier 1.29 eV